Calculated barriers (gas phase, electronic energies; relative to the pair in contact; from a machine-learned potential, ±0.8 kcal/mol)

C=C[O-:2].CSC(=O)[CH2:1]C(F)(F)F>>C=C[OH:2].CS/C([O-])=[CH:1]/C(F)(F)F
broken C1-H3; formed H3-O2
barrier 2.0 kcal/mol

C=C[O-:3].O=C(CC(F)(F)F)[S:1][CH3:2]>>C=C[O:3][CH3:2].O=C(CC(F)(F)F)[S-:1]
broken S1-C2; formed C2-O3
barrier 57.9 kcal/mol

* * *

C=C[O-:2].CSC(=O)[CH2:1]O>>C=C[OH:2].CS/C([O-])=[CH:1]\O
broken C1-H3; formed H3-O2
barrier 14.2 kcal/mol

C=C[O-:3].O=C(CO)[S:1][CH3:2]>>C=C[O:3][CH3:2].O=C(CO)[S-:1]
broken S1-C2; formed C2-O3
barrier 58.1 kcal/mol

* * *

C#CC[CH2:1]C(=O)SC.C=C[O-:2]>>C#CC/[CH:1]=C(/[O-])SC.C=C[OH:2]
broken C1-H3; formed H3-O2
barrier 7.0 kcal/mol

C#[C:1]CCC(=O)SC.C=C[O-:2]>>[CH-]=[C:1](CCC(=O)SC)[O:2]C=C
formed C1-O2
barrier 17.4 kcal/mol

C=C[O-:5].C[S:2][C:1](=O)CC[C:3]#[CH:4]>>C=C[O:5][C:3]1=[CH:4][C:1](=O)CC1.C[S-:2]
broken C1-S2; formed C1-C4, C3-O5
barrier 22.1 kcal/mol

C#[C:2][CH2:1]CC(=O)SC.C=C[O-:3]>>C#[C-:2].C=C[O:3][CH2:1]CC(=O)SC
broken C1-C2; formed C1-O3
barrier 56.1 kcal/mol